Substituent effects on [R]c1ccccn1 with methoxide (hydrogen transfer between molecules), calculated (electronic energies, gas phase; relative to the pair in contact; products in contact; lowest routes found; ±3 kJ/mol)

R = fluoro: C[O-].Fc1ccccn1 → CO.Fc1ccc[c-]n1

| R | barrier (kJ/mol) | reaction energy (kJ/mol) |
|---|---|---|
| nitro | 37 | 33 |
| trifluoromethoxy | 41 | 39 |
| fluoro | 51 | 48 |
| trimethylsilyl | 57 | 55 |
| propargyl | 62 | 58 |